Calculated barriers (electronic energies, gas phase; closed-shell steps only; ±0.3 kcal/mol)

CO/[CH:4]=[C:3](\C)C[CH:2]=[CH2:1]>>CO[C@H:4]1[CH2:1][C@H:2]2C[C@:3]21C
formed C1–C4, C2–C3
Ea = 57.6 kcal/mol

CO/[CH:4]=C(\C)[CH2:3][CH:2]=[CH2:1]>>CO[CH:4]1C(C)=[CH:3][CH2:2][CH2:1]1
broken C3–H5; formed C1–C4, C2–H5
Ea = 65.3 kcal/mol

C=C[CH2:1]/[C:2](C)=[CH:3]/OC>>C=C[C@@H:1]1[C@H:2](C)[C@H:3]1OC
broken C1–H4; formed C1–C3, C2–H4
Ea = 68.1 kcal/mol

CO/[CH:4]=[C:3](\C)[CH2:2]C=[CH2:1]>>CO[C@@H:4]1[CH2:1]C=[CH:2][C@@H:3]1C
broken C2–H5; formed C1–C4, C3–H5
Ea = 72.6 kcal/mol

CO/[CH:3]=[C:2](\C)CC=[CH2:1]>>CO[C@@H:3]1[CH:1]=CC[C@H:2]1C
broken C1–H4; formed C1–C3, C2–H4
Ea = 99.2 kcal/mol